Lowest calculated barriers found (electronic energies, gas phase; closed-shell steps only; machine-learned potential)

CC1C/C(=N\O)ON1
1. CC1C/C(=[NH+]\[O-])ON1; ΔE = 63 ± 2 kJ/mol, barrier 240 ± 2 kJ/mol  ([1,2] hydrogen shift)
2. C=C(NO)O/N=C/C; ΔE = 83 ± 2 kJ/mol, barrier 298 ± 2 kJ/mol
3. C=CNOC(=C)NO; ΔE = 145 ± 2 kJ/mol, barrier 335 ± 2 kJ/mol
4. CC1C/C(=[NH+]\O)O[N-]1; ΔE = 189 ± 2 kJ/mol, barrier 341 ± 9 kJ/mol  ([1,4] hydrogen shift)